Computed reactions and barriers (electronic energies, gas phase; relative to separate molecules)

CC(Br)[C:1]1=[N:2]S1.N([OH:3])=[C:4]1SS1>>C[C@@H](Br)[C@:1]1([C:4]2(N=[O:3])SS2)S[NH:2]1
broken O3–H5; formed C1–C4, N2–H5
ΔE -23.2 ± 0.8 kcal/mol; Ea = 32.8 ± 0.8 kcal/mol

CC(Br)[C:1]1=[N:2]S1.N([OH:3])=[C:4]1SS1>>C[C@@H](Br)[C@H:1]1S[N:2]1[C:4]1(N=[O:3])SS1
broken O3–H5; formed C1–H5, N2–C4
ΔE -19.1 ± 0.8 kcal/mol; Ea = 35.3 ± 2.1 kcal/mol

C[CH:1](Br)C1=[N:2]S1.O[N:3]=[C:4]1SS1>>C/[C:1](Br)=C1/S[N:2]1[C:4]1([NH:3]O)SS1
broken C1–H5; formed N2–C4, H5–N3
ΔE -12.3 ± 0.8 kcal/mol; Ea = 37.4 ± 0.8 kcal/mol

C[CH:1]=C=[C:2]=CCl.O=C=NS[CH:3]=[O:4]>>C[C:1]#C/[C:2](=C/Cl)[CH:3](SN=C=O)[OH:4]
broken C1–H5; formed C2–C3, H5–O4
ΔE -20.6 ± 0.8 kcal/mol; Ea = 32.1 ± 0.8 kcal/mol

C[CH:1]=C=C=[CH:2]Cl.O=C=NS[CH:3]=[O:4]>>C[C@H:1]1C#C[C@H:2](Cl)[C@H:3](SN=C=O)[O:4]1
formed C1–O4, C2–C3
ΔE 14.4 ± 0.8 kcal/mol; Ea = 38.6 ± 0.8 kcal/mol

C[CH:1]=C=C=[CH:2]Cl.O=C=NS[CH:3]=[O:4]>>C[C@H:1]1C#C[C@H:2](Cl)[O:4][C@H:3]1SN=C=O
formed C1–C3, C2–O4
ΔE 11.9 ± 0.9 kcal/mol; Ea = 40.9 ± 0.8 kcal/mol